Isomers, calculated energies in kJ/mol (gas phase, electronic energies; best shapes found)

| isomer | energy |
|---|---|
| CC(=O)/C=C(\O)[SiH3] | 0 |
| C/C(O)=C/C(=O)[SiH3] | 10 ± 2 |
| C=C(O)/C=C(\O)[SiH3] | 68 ± 2 |
| CC(O)=C=C(O)[SiH3] | 147 ± 2 |

| isomer | energy |
|---|---|
| N#CC(O)(Cl)C/C=C(/O)F | 0 |
| C=CC(O)(F)/N=C\C(=O)Cl | 22 ± 3 |
| C=CC(O)(F)N=C=C(O)Cl | 139 ± 3 |

| isomer | energy |
|---|---|
| CB(C)OC(C)(C)CO | 0 |
| CBCOC(C)(C)CO | 220 ± 3 |
| C=[O+][BH-](C)COC(C)C | 251 ± 3 |

| isomer | energy |
|---|---|
| O=C(O)C1C=CC=C1 | 0 |
| OC1=C[C@@H]2C=C[C@@H]2O1 | 176 ± 1 |
| O=C(O)[C@@H]1[C@@H]2C=C[C@@H]21 | 195 ± 1 |
| O=C=C[C@@H]1C=C[C@@H]1O | 214 ± 1 |
| OC(O)=C1[C@H]2C=C[C@@H]12 | 345 ± 1 |

| isomer | energy |
|---|---|
| C[C@@]12OCC[C@@H](C[C@H]1O)O2 | 0 |
| C[C@@]1(O)OCC=CC[C@H]1O | 37 ± 2 |
| C[C@@H](O)[C@]1(C)OC=CCO1 | 50 ± 2 |

| isomer | energy |
|---|---|
| OC1CCONC1 | 0 |
| C=CC(O)CNO | 50 ± 2 |
| C[C@@H]1[C@H](O)CN1O | 56 ± 2 |

| isomer | energy |
|---|---|
| N=Cc1ccco1 | 0 |
| C=C=C=CNC=O | 130 ± 2 |
| N=CC#CCC=O | 152 ± 2 |
| NC=C=C=CC=O | 154 ± 2 |
| N=CC#C/C=C/O | 162 ± 2 |
| N=CC1=C=CCO1 | 290 ± 2 |

| isomer | energy |
|---|---|
| CBOC(C)C(C)=O | 0 |
| CBOCCC(C)=O | 4 ± 2 |
| C[BH2-][O+]1CC1C(C)=O | 286 ± 2 |

| isomer | energy |
|---|---|
| O=C(F)C/C=C\O | 0 |
| O=C(/C=C\O)CF | 25 ± 2 |
| O=C/C=C(\O)CF | 30 ± 2 |
| O/C=C\C(O)=C/F | 106 ± 2 |
| OC=C=C(O)CF | 179 ± 2 |

| isomer | energy |
|---|---|
| CNCC(O)(CC=N)OC | 0 |
| CNC1(OC)CCCNO1 | 88 ± 3 |
| CNCC1(OC)CCNO1 | 109 ± 3 |
| CNCC(=O)CCNOC | 123 ± 3 |
| C=NOC(C)(CNC)OC | 154 ± 3 |
| CN/C=C(/CCNO)OC | 182 ± 3 |
| CCNO/C(=C/NC)OC | 200 ± 3 |